Isomers, calculated energies in kcal/mol (gas phase, no zero-point energy; best shapes found; ±0.6 kcal/mol)

isomer,energy
CC1=CONC1C=O,0.0
C=C1[C@@H]2OC[C@H]1NO2,11.2
C=C1[C@@H]2O[CH-][C@H]1[NH2+]O2,82.4

---

isomer,energy
C=C/N=C(/Cl)C(F)=S,0.0
FC(=S)C1=NCC1Cl,2.2
FC(=S)C1=NC1CCl,16.8
FC(S)=C=N/C=C/Cl,20.4
FC([S-])=C=[N+]=CCCl,21.9
F/C(S)=C1N=C\1CCl,34.4